[3,3] sigmatropic shift, calculated (electronic energies, gas phase; closed-shell steps only; machine-learned potential)

(barrier, reaction energy; kcal/mol)
CC[C@]1(C(O)=S)OC(=S)[C@H]1N>>CCC1=C(O)SS/C(=C\N)O1  30.0 ± 0.8  7.9 ± 0.8
C=CC(O)OC(=C)CN>>NCC(=O)CC/C=C/O  30.2 ± 0.6  -15.6 ± 0.6
C=COC(O)(C=O)/C=C/Br>>O=CCC(Br)/C=C(\O)C=O  30.5 ± 0.7  -20.7 ± 0.7
C=COC(O)(C=O)/C=C/Br>>O=CCO/C=C(O)\C=C\Br  35.7 ± 0.7  3.7 ± 0.7
C=C(C)[C@H](F)S[C@H](C)N>>C/C(=C\F)C[NH2+]C(C)[S-]  46.9 ± 0.6  26.0 ± 0.6
C=CC(C)(C)C=C=O>>C#COCC=C(C)C  56.2 ± 0.3  38.0 ± 0.3